Calculated reactions, lowest barriers found (gas phase, no zero-point energy; reactants and products apart; closed-shell steps only)

C=CC(=N)OC(=N)CC
  C=CC#N.CCC(N)=O   barrier 21.3 ± 0.6 kcal/mol, ΔE -7.7 ± 0.6 kcal/mol
  C=CC(N)=O.CCC#N   barrier 33.5 ± 0.7 kcal/mol, ΔE -9.0 ± 0.6 kcal/mol

---

C/N=C/C(Cl)C(=N)F
  CN/C=C/Cl.N#CF   barrier 47.8 ± 0.6 kcal/mol, ΔE 39.5 ± 0.6 kcal/mol
  CN/C=C(/Cl)C(=N)F   barrier 60.8 ± 0.6 kcal/mol, ΔE -5.6 ± 0.6 kcal/mol  ([1,3] hydrogen shift)
  C/N=C/C(Cl)=C=N.F   barrier 64.1 ± 0.6 kcal/mol, ΔE 28.8 ± 0.6 kcal/mol  (loss of hydrogen fluoride)
  C/N=C/C(Cl)=C(\N)F   barrier 64.3 ± 0.6 kcal/mol, ΔE -0.8 ± 0.6 kcal/mol  ([1,3] hydrogen shift)
  C=N/C=C/C(=N)F.Cl   barrier 66.9 ± 0.6 kcal/mol, ΔE 13.3 ± 0.6 kcal/mol  (loss of hydrogen chloride)
  C/N=C/CCl.N#CF   barrier 107.2 ± 0.6 kcal/mol, ΔE 33.8 ± 0.6 kcal/mol

---

CC(C)C(N)C(C)(C)NCO
  C=O.CC(C)C(N)C(C)(C)N   barrier 44.7 ± 0.8 kcal/mol, ΔE 18.3 ± 0.8 kcal/mol  (loss of formaldehyde)
  C=NC(C)(C)C(N)C(C)C.O   barrier 55.6 ± 0.8 kcal/mol, ΔE 13.7 ± 0.8 kcal/mol  (loss of water)
  CC(C)=C(N)C(C)C.NCO   barrier 76.0 ± 0.8 kcal/mol, ΔE 14.5 ± 0.8 kcal/mol
  CC(C)C(N)(NCO)C(C)C   barrier 99.3 ± 0.8 kcal/mol, ΔE 2.4 ± 0.8 kcal/mol

---

CC(=N)C(C)C(C)=C=O
  CC1=[NH+]C([O-])=C(C)C1C   barrier 2.6 ± 0.6 kcal/mol, ΔE 0.0 ± 0.6 kcal/mol  (ring closure (ring of 5))
  C=C1C(=O)[C@@](C)(N)[C@@H]1C   barrier 53.0 ± 0.6 kcal/mol, ΔE 3.8 ± 0.6 kcal/mol
  C=CC(C)=N.CC#CO   barrier 66.8 ± 0.6 kcal/mol, ΔE 52.6 ± 0.6 kcal/mol

---

CC[C@@H]1C=NC[C@]1(C)CC
  CC[C@@H]1[C]NC[C@]1(C)CC   barrier 79.3 ± 0.7 kcal/mol, ΔE 33.0 ± 0.7 kcal/mol  ([1,2] hydrogen shift)
  C=N/C=C(/CC)C(C)CC   barrier 93.4 ± 0.9 kcal/mol, ΔE 16.9 ± 0.7 kcal/mol

---

CN(O)C(=S)C/C(S)=C\Cl
  CN(O)[C@@]1(S)CC(=S)[C@H]1Cl   barrier 50.5 ± 0.7 kcal/mol, ΔE 20.5 ± 0.7 kcal/mol
  CN(O)C(=S)CC(=S)CCl   barrier 57.4 ± 0.7 kcal/mol, ΔE 0.1 ± 0.7 kcal/mol  ([1,3] hydrogen shift)
  C=C(S)N(C)O.S=C=CCl   barrier 59.1 ± 0.7 kcal/mol, ΔE 52.6 ± 0.7 kcal/mol
  C=NC(=S)C/C(S)=C\Cl.O   barrier 76.2 ± 0.7 kcal/mol, ΔE -7.7 ± 0.7 kcal/mol  (loss of water)

---

C=C1NC1OC.CNN=C=C=S
  C=C(N)C(OC)SC#C/N=N/C   barrier 12.6 ± 0.8 kcal/mol, ΔE -41.0 ± 0.9 kcal/mol

---

O=C(NO)C1(F)CS1
  O=C(NO)/C(F)=C\S   barrier 54.6 ± 2.1 kcal/mol, ΔE -1.6 ± 0.6 kcal/mol
  O=C(NO)C(F)C=S   barrier 60.9 ± 0.6 kcal/mol, ΔE 3.3 ± 0.6 kcal/mol
  O=C(NO)C(=S)CF   barrier 66.5 ± 0.6 kcal/mol, ΔE 2.7 ± 0.6 kcal/mol

---

C=C(C)C1(/C=C\N)CC1
  C=CC(/C=C\N)=C(C)C   barrier 57.4 ± 2.1 kcal/mol, ΔE -10.7 ± 0.6 kcal/mol
  C#CC.NCC=C1CC1   barrier 89.2 ± 0.6 kcal/mol, ΔE 54.2 ± 0.6 kcal/mol

---

C=CNC(N)NC
  CC=N.CNC=N   barrier 37.0 ± 0.5 kcal/mol, ΔE 4.9 ± 0.5 kcal/mol
  C/N=C/N.CC=N   barrier 37.9 ± 0.5 kcal/mol, ΔE 5.2 ± 0.5 kcal/mol
  C/N=C\N.CC=N   barrier 38.1 ± 0.5 kcal/mol, ΔE 6.8 ± 0.5 kcal/mol
  C/N=C/N.C=CN   barrier 52.1 ± 0.6 kcal/mol, ΔE 8.2 ± 0.5 kcal/mol
  C=C/N=C/NC.N   barrier 53.9 ± 0.5 kcal/mol, ΔE 3.8 ± 0.5 kcal/mol  (loss of ammonia)
  C=CN.CNC=N   barrier 62.4 ± 0.5 kcal/mol, ΔE 7.9 ± 0.5 kcal/mol

---

C[C@@]12CC1=NSS[C@@H]2N
  CC1(C=N)C/C1=N/SS   barrier 23.0 ± 0.6 kcal/mol, ΔE 3.0 ± 0.7 kcal/mol
  CC1(CC#N)C(N)S1=S   barrier 23.7 ± 0.7 kcal/mol, ΔE -25.2 ± 0.6 kcal/mol
  C[C@@]1([C@@H](N)[S-])CC1=[N+]=S   barrier 44.9 ± 2.1 kcal/mol, ΔE 43.3 ± 2.1 kcal/mol  (ring opening)

---

C=CC1C[NH+]1[BH2-]C
  BN1CC1C=C.C   barrier 49.0 ± 0.5 kcal/mol, ΔE -0.2 ± 0.5 kcal/mol  (loss of methane)
  C=CC=C.CBN   barrier 50.1 ± 0.5 kcal/mol, ΔE -34.1 ± 0.5 kcal/mol  (loss of butadiene)
  C[BH2-]/[NH+]=C/C=C\C   barrier 52.7 ± 2.1 kcal/mol, ΔE -19.7 ± 0.5 kcal/mol
  C=CC(C)NBC   barrier 54.7 ± 0.5 kcal/mol, ΔE -49.6 ± 0.5 kcal/mol
  C=CC([BH2-]C)[NH+]=C   barrier 55.8 ± 2.1 kcal/mol, ΔE 23.4 ± 0.5 kcal/mol
  BNC(C=C)CC   barrier 59.7 ± 2.1 kcal/mol, ΔE -38.5 ± 0.5 kcal/mol
  BNCC(C)C=C   barrier 66.1 ± 2.1 kcal/mol, ΔE -38.5 ± 0.5 kcal/mol
  C=CC(C)[NH+]1[BH2-]C1   barrier 93.3 ± 0.5 kcal/mol, ΔE -10.0 ± 0.5 kcal/mol